Calculated relative energies of isomers, kcal/mol (gas phase, no zero-point energy; best shapes found; ±0.6 kcal/mol)

isomer,energy
FC1(F)C=C[N-][NH+]=C1,0.0
FC1(F)C=NN=CC1,1.4
FC1(F)C=CN=NC1,7.2
FC1=CC(F)N=NC1,15.0
FC1(F)C=NN2CC21,16.0
FC1=CC=NN(F)C1,45.5

isomer,energy
CNC(=O)[C@H]1O[C@]12C[C@@H]2C,0.0
CNC(=O)C(O)C1=C(C)C1,3.6
C/N=C(/O)C(O)C1=C(C)C1,21.1
CN[C@H]1O[C@]2(C)C=C2[C@@H]1O,41.2